Hydrogen shift, carried by another molecule: 4 computed examples (gas phase, electronic energies; relative to the pair in contact; products in contact; closed-shell steps only; machine-learned potential)

barrier, reaction energy in kcal/mol
COC(=O)/C=C/NC(C)=O.[Br-]>>COC(=O)C/C=N/C(C)=O.[Br-]  40.6 ± 0.8  21.1 ± 0.8
COC(=O)/C=C/C(=O)O.[Cl-]>>C=[O+][C-](O)/C=C/C(=O)O.[Cl-]  51.2 ± 2.1  39.0 ± 2.2
CC(=O)[O-].COC(=O)/C=C/[N+](=O)[O-]>>C=C([O-])O.COC(=O)/C=C/[N+](=O)[O-]  56.9 ± 2.3  32.4 ± 2.2
COC(=O)/C=C/[Si](C)(C)C.[Cl-]>>COC(O)=C=C[Si](C)(C)C.[Cl-]  50.7 ± 0.8  30.3 ± 0.8